Calculated start, saddle point and product (electronic energies, gas phase; ±0.6 kcal/mol)

C=C1CSC(C)C1=O → C=CSCC(C)=C=O

Start (Å)
C 0.282 -0.412 -2.498
C -0.194 -0.112 -1.289
C -1.331 0.810 -0.967
S -0.973 1.444 0.702
C -0.226 -0.132 1.208
C 0.737 0.016 2.367
C 0.443 -0.664 -0.056
O 1.378 -1.429 -0.041
H -0.149 -0.003 -3.401
H 1.126 -1.082 -2.582
H -1.397 1.648 -1.656
H -2.285 0.282 -0.960
H -1.027 -0.834 1.463
H 0.216 0.330 3.268
H 1.226 -0.938 2.553
H 1.501 0.755 2.130

Saddle point (Å), 71 kcal/mol above the start
C 0.917 0.232 -1.227
C -0.391 -0.386 -1.112
C -1.572 0.504 -0.900
S -1.594 0.898 0.921
C -0.340 -0.337 1.333
C 0.936 0.238 1.602
C -0.331 -1.387 -0.090
O -0.261 -2.558 0.076
H 0.915 1.185 -1.749
H 1.697 -0.432 -1.589
H -1.474 1.436 -1.450
H -2.509 0.020 -1.163
H -0.670 -1.115 2.015
H 1.041 1.310 1.665
H 1.725 -0.379 2.017
H 1.241 0.453 -0.107

Product (Å), 26 kcal/mol from the start
C 0.905 0.419 -1.835
C -0.198 -0.405 -1.229
C -1.381 0.264 -0.599
S -0.949 1.309 0.829
C -0.318 0.072 1.894
C 0.620 0.309 2.811
C -0.104 -1.715 -1.167
O -0.035 -2.878 -1.117
H 0.516 1.037 -2.645
H 1.697 -0.208 -2.237
H -1.855 0.950 -1.302
H -2.133 -0.460 -0.286
H -0.781 -0.904 1.808
H 1.098 1.275 2.897
H 0.915 -0.466 3.502
H 1.333 1.078 -1.081

Changing bonds at start, saddle and product (Å; atoms numbered as listed): C5–C7 1.52, 1.77, 3.55; C6–H16 1.09, 1.75, 4.03; C1–H16 4.93, 1.19, 1.09


CS/N=C/C(C)=C=O → CSN1C=C(C)C1=O (ring closure (ring of 4))

Start (Å)
C 1.834 1.872 2.288
S 0.119 1.547 1.890
N 0.379 0.459 0.622
C -0.654 0.027 -0.003
C -0.556 -0.936 -1.091
C -1.777 -1.356 -1.870
C 0.634 -1.437 -1.388
O 1.666 -1.889 -1.657
H 2.341 2.319 1.438
H 1.828 2.573 3.120
H 2.332 0.954 2.587
H -1.670 0.347 0.240
H -1.520 -2.063 -2.655
H -2.249 -0.493 -2.338
H -2.507 -1.834 -1.215

Saddle point (Å), 16 kcal/mol above the start
C 1.793 1.794 2.150
S 0.409 0.656 2.157
N 0.321 0.353 0.492
C -0.899 0.166 -0.037
C -0.768 -0.844 -0.983
C -1.584 -1.294 -2.148
C 0.523 -1.239 -0.597
O 1.408 -1.994 -0.541
H 1.532 2.716 1.637
H 2.030 2.005 3.191
H 2.649 1.325 1.672
H -1.793 0.672 0.312
H -1.580 -2.378 -2.237
H -1.228 -0.874 -3.088
H -2.615 -0.971 -2.010

Product (Å), 7 kcal/mol from the start
C 1.894 1.573 2.157
S 0.597 0.344 2.008
N 0.356 0.396 0.312
C -1.004 0.384 -0.189
C -0.889 -0.683 -1.002
C -1.681 -1.356 -2.057
C 0.501 -0.866 -0.467
O 1.392 -1.647 -0.505
H 1.558 2.530 1.767
H 2.101 1.666 3.222
H 2.791 1.244 1.641
H -1.760 1.105 0.075
H -1.664 -2.436 -1.919
H -1.279 -1.143 -3.047
H -2.715 -1.020 -2.031

Changing bonds at start, saddle and product (Å; atoms numbered as listed): N3–C7 2.77, 1.94, 1.49


OC1C2=NCN1COC2 → O=CC12COCN1CN2

Start (Å)
O -1.877 1.439 0.609
C -0.616 0.845 0.640
C -0.633 -0.686 0.501
N -0.806 -1.060 -0.720
C -0.593 0.206 -1.500
N 0.184 1.060 -0.578
C 1.476 0.353 -0.249
O 1.516 -0.388 0.995
C 0.448 -1.328 1.297
H -2.483 0.878 0.122
H -0.098 1.222 1.513
H -1.506 0.708 -1.812
H -0.012 -0.052 -2.381
H 1.735 -0.294 -1.088
H 2.251 1.097 -0.099
H 0.344 -1.306 2.378
H 0.676 -2.328 0.935

Saddle point (Å), 37 kcal/mol above the start
O -2.041 1.308 0.646
C -0.838 0.904 0.961
C -0.514 -0.449 0.476
N -1.473 -0.810 -0.517
C -0.734 0.028 -1.453
N 0.151 0.656 -0.370
C 1.585 0.452 -0.196
O 1.725 -0.297 0.992
C 0.642 -1.233 1.039
H -2.310 0.431 0.083
H -0.262 1.438 1.702
H -1.300 0.789 -1.994
H -0.063 -0.496 -2.145
H 1.954 -0.090 -1.074
H 2.128 1.383 -0.061
H 0.524 -1.538 2.074
H 0.831 -2.101 0.405

Product (Å), -23 kcal/mol from the start
O -2.358 1.061 1.460
C -1.162 0.906 1.435
C -0.473 -0.010 0.457
N -1.337 -0.608 -0.563
C -0.529 0.092 -1.583
N 0.314 0.751 -0.553
C 1.698 0.290 -0.413
O 1.788 -0.265 0.882
C 0.560 -0.937 1.103
H -2.273 -0.226 -0.483
H -0.487 1.446 2.121
H -1.082 0.799 -2.199
H 0.034 -0.592 -2.223
H 1.928 -0.461 -1.182
H 2.412 1.107 -0.464
H 0.445 -1.078 2.176
H 0.527 -1.903 0.594

Changing bonds at start, saddle and product (Å; atoms numbered as listed): O1–H10 0.96, 1.08, 2.33; C2–N6 1.47, 1.68, 2.48; C3–N6 2.21, 1.54, 1.49; N4–H10 2.70, 1.61, 1.01